Isomers by computed energy, kJ/mol (gas phase, no zero-point energy; best shapes found; from a machine-learned potential, ±2 kJ/mol)

CC1CN=CCS[SiH2]1  0
CC1([SiH3])CN=CCS1  89
C/C([SiH3])=C\N=C/CS  146
C=NCCSC(=C)[SiH3]  169
C=C([SiH3])C/N=C\CS  172

C[C@@H]1C[C@@H]([C@H](C)CN)CN1  0
C=N[C@H](C)CC[C@H](C)CN  48
C=CNC[C@@H](C)[C@H](C)CN  61
C[C@@H]1[CH-][C@@H]([C@H](C)CN)C[NH2+]1  304